Lowest calculated barriers found (gas phase, no zero-point energy; products apart; from a machine-learned potential, ±3 kJ/mol)

CC1C=C2CCN21
1. C/C=C/C1=NCC1; Ea = 62 kJ/mol; reaction energy -168 kJ/mol
2. C/C=C\C1=NCC1; Ea = 80 kJ/mol; reaction energy -156 kJ/mol
3. C=C=CC(C)N=C; Ea = 215 kJ/mol; reaction energy -97 kJ/mol
4. C#CCC/N=C/C; Ea = 226 kJ/mol; reaction energy -111 kJ/mol

C/C=C(\C)C(C)(O)C=N
1. C#N.CC/C(C)=C(\C)O; Ea = 186 kJ/mol; reaction energy 35 kJ/mol
2. C=C(C=N)/C(C)=C/C.O; Ea = 311 kJ/mol; reaction energy 54 kJ/mol
3. C/C=C(\C)C(C)=C=N.O; Ea = 351 kJ/mol; reaction energy 71 kJ/mol
4. CC[C@]1(C)N=C[C@@]1(C)O; Ea = 373 kJ/mol; reaction energy 35 kJ/mol